[1,2] shift of a group, calculated barrier and reaction energy (gas phase, electronic energies; closed-shell steps only; ±0.6 kcal/mol)

(barrier, reaction energy; kcal/mol)
- CSCC(=O)C(=O)C[N+](=O)[O-] → CSCC(=O)C(=O)CON=O: 67.5, 3.7
- COC(=C=O)SC → COC([O-])=C=[S+]C: 36.2, 9.0
- CCC1CCCNS1 → CCC1CCC[NH+]1[S-]: 71.1, 14.8
- FCP1CC=CCS1 → C=P1(F)CC=CCS1: 65.8, -7.4
- C=C(C)PN(C)OCCC → C=C(C)[PH](=NC)OCCC: 45.5, -45.0
- CCCC(=O)C(=O)C[N+](=O)[O-] → CCCC(=O)C(=O)CON=O: 66.1, 2.1